Calculated barriers (electronic energies, gas phase; relative to separate molecules)

NC(=O)[SiH2]Cl.NN

| product | barrier (kcal/mol) | kind |
|---|---|---|
| NNC(N)(O)[SiH2]Cl | 39 ± 1 | addition |

NC(N)C1(F)C=COCS1

| product | barrier (kcal/mol) | kind |
|---|---|---|
| C=S.NC(N)/C(F)=C/C=O | 42 ± 1 | retro-[4+2] cycloaddition |
| FC1=CCOCS1.N=CN | 52 ± 1 |  |
| N.N=CC1(F)C=COCS1 | 58 ± 1 | loss of ammonia |
| FC1C=COCS1.N=CN | 67 ± 1 |  |

C=NCC(=C)PC

| product | barrier (kcal/mol) | kind |
|---|---|---|
| C=[NH+]CC(=C)[P-]C | 40 ± 2 | [1,4] hydrogen shift |
| C/P=C1\CCNC1 | 41 ± 2 |  |
| C/P=C1/CCNC1 | 43 ± 2 |  |
| C#N.C=C(C)PC | 44 ± 1 | loss of hydrogen cyanide |
| C=NC/C(C)=P/C | 71 ± 1 | [1,3] hydrogen shift |

C[C@@H](P)N(C)[C@@H](O)C=N

| product | barrier (kcal/mol) | kind |
|---|---|---|
| CNC(C)P.N=CC=O | 42 ± 1 |  |
| C[C@@H](P)N(C)[C@H]1O[C@H]1N | 71 ± 1 |  |
| CC(P)[NH+](C)C(O)[C-]=N | 73 ± 1 | [1,3] hydrogen shift |
| C=N.CC(P)N(C)C=O | 73 ± 1 |  |
| C=CP.CNC(O)C=N | 77 ± 1 |  |

CC(=O)O[SiH2]Cl.c1ccncc1

| product | barrier (kcal/mol) | kind |
|---|---|---|
| CC(=O)O[Si@@H](Cl)[C@@H]1C=CCN=C1 | 41 ± 1 | addition |
| CC(=O)O[Si@@H](Cl)[C@H]1C=CCC=N1 | 42 ± 1 | addition |
| CC(=O)O[SiH](Cl)N1C=CCC=C1 | 46 ± 1 | addition |
| C[C@@]1(O[SiH2]Cl)O[C@@H]2C=C[C@H]1N=C2 | 49 ± 1 | [4+2] cycloaddition |
| CC1(O[SiH2]Cl)OC2C=CN1C=C2 | 61 ± 1 | [4+2] cycloaddition |
| O=C(CC1C=CCC=N1)O[SiH2]Cl | 71 ± 1 | addition |

C=CCC(C)(C)NCC

| product | barrier (kcal/mol) | kind |
|---|---|---|
| C=CC.CCN=C(C)C | 47 ± 1 | loss of propene |
| C=C(C)NCC.C=CC | 62 ± 1 | loss of propene |
| C.C=CC/C(C)=N/CC | 99 ± 1 | loss of methane |

CC(=O)O[SiH2]Cl.FB(F)F

| product | barrier (kcal/mol) | kind |
|---|---|---|
| CC(=O)OB(F)F.F[SiH2]Cl | 17 ± 1 |  |

C1=C2SC2CC1.NOC(=O)SN

| product | barrier (kcal/mol) | kind |
|---|---|---|
| NOC(=O)[C@@]12S[C@@H]1CC[C@H]2[NH2+][S-] | 21 ± 1 |  |